Computed reactions, easiest found (gas phase, electronic energies; reactants and products apart; closed-shell steps only)

reaction, reaction energy, barrier (kcal/mol)
C[C@H]1N[C@@H]1[C@](C)(O)C(C)(C)O >> C[C@H](C=N)[C@](C)(O)C(C)(C)O  -6.5 ± 0.8  80.3 ± 2.1
C[C@H]1N[C@@H]1[C@](C)(O)C(C)(C)O >> C.C[C@H]1N[C@@H]1C(=O)C(C)(C)O  +10.2 ± 0.8  87.3 ± 0.8
C[C@H]1N[C@@H]1[C@](C)(O)C(C)(C)O >> CC(=O)[C@H]1N[C@@H]1C.CC(C)O  +13.6 ± 0.8  92.2 ± 0.8
NOC(=O)/C=C(/S)Br >> Br.NOC(=O)C=C=S  +14.0 ± 0.6  49.8 ± 0.6
NOC(=O)/C=C(/S)Br >> NOC(=O)CC(=S)Br  -4.7 ± 0.6  51.3 ± 0.6
NOC(=O)/C=C(/S)Br >> [NH-]OC(=O)CC(=[SH+])Br  +51.5 ± 2.1  59.9 ± 2.1
NOC(=O)/C=C(/S)Br >> NO/C(O)=C/C(=S)Br  +2.1 ± 0.6  61.6 ± 0.6
NOC(=O)/C=C(/S)Br >> NO/C(O)=C\C(=S)Br  +9.4 ± 0.6  62.7 ± 0.7
NOC(=O)/C=C(/S)Br >> NO.O=C=CC(=S)Br  +24.9 ± 0.6  66.6 ± 0.6
NOC(=O)/C=C(/S)Br >> NOC(O)=C=C(S)Br  +38.8 ± 0.6  68.6 ± 0.6
NOC(=O)/C=C(/S)Br >> N=O.O=C=CC(S)Br  +47.3 ± 0.6  70.1 ± 0.6
NOC(=O)/C=C(/S)Br >> NO.O=C=C=C(S)Br  +44.7 ± 0.6  76.5 ± 0.6
C[C@]1(N=O)CC[C@H]1O >> C/C(CCC=O)=N\O  -27.1 ± 0.6  27.3 ± 0.6
C[C@]1(N=O)CC[C@H]1O >> C/C(C/C=C/O)=N/O  -19.6 ± 0.6  35.0 ± 0.6
C[C@]1(N=O)CC[C@H]1O >> CCC(C)(C=O)N=O  -9.2 ± 0.6  80.2 ± 0.6
C1CSO1.C=CN=C=O >> O=C1/N=C\CSCCO1  -51.1 ± 0.6  27.1 ± 0.6
C1CSO1.C=CN=C=O >> C/C=N\C(=O)C1COS1  -14.7 ± 0.6  59.2 ± 0.7
C1CSO1.C=CN=C=O >> C/C=N\C(=O)C1CSO1  -14.5 ± 0.6  59.7 ± 0.7
C1CSO1.C=CN=C=O >> O=C/N=C\CC1CSO1  -10.5 ± 0.6  64.8 ± 0.6
CO[SiH2]C(O)(F)CCS >> CO[SiH2]C(=O)CCS.F  +9.5 ± 0.6  41.7 ± 0.6
CO[SiH2]C(O)(F)CCS >> CO[SiH2]SCCC(O)F  -22.6 ± 0.6  57.7 ± 0.6
CO[SiH2]C(O)(F)CCS >> CO/[SiH]=C(/O)CCS.F  +42.3 ± 0.6  65.9 ± 0.6
CO[SiH2]C(O)(F)CCS >> C=CC(O)(F)[SiH2]OC.S  +21.8 ± 0.6  74.4 ± 0.7
CO[SiH2]C(O)(F)CCS >> CCS.CO[SiH2]C(=O)F  +3.3 ± 0.6  86.4 ± 0.6
C=C1SN(C)CC1(C)N >> C=NCC(C)(N)C(C)=S  -2.2 ± 0.7  48.2 ± 0.6
C=C1SN(C)CC1(C)N >> C/N=C/C(C)(N)C(C)=S  -4.0 ± 0.7  66.6 ± 2.1
C=C1SN(C)CC1(C)N >> CN1C[C@]2(C)N[C@]2(C)S1  +6.6 ± 0.6  71.1 ± 0.7
C=C1SN(C)CC1(C)N >> C=C1SN(C)C=C1C.N  +5.6 ± 0.6  71.4 ± 0.6
C=C1SN(C)CC1(C)N >> C=CSN(C)CC(C)=N  +12.6 ± 0.7  80.1 ± 2.1
CO/N=C1/COCC(=O)C1 >> CO/N=C1\C=C(O)COC1  +2.9 ± 0.7  63.9 ± 0.7
CO/N=C1/COCC(=O)C1 >> CONC1=COCC(=O)C1  +11.7 ± 0.7  69.4 ± 0.7
CO/N=C1/COCC(=O)C1 >> CO/N=C1/COC=C(O)C1  +8.5 ± 0.7  70.1 ± 0.7
NC1C=C1SC(=S)OCS >> C=S.NC1C=C1SC(=O)S  +13.9 ± 0.7  27.5 ± 0.7
NC1C=C1SC(=S)OCS >> N/C=C\[C]SC(=S)OCS  +0.2 ± 0.7  29.6 ± 0.7
NC1C=C1SC(=S)OCS >> C=S.NC1C=C1SC(O)=S  +16.1 ± 0.7  53.4 ± 0.7